Isomers, calculated energies in eV (gas phase, electronic energies; best shapes found)

C=C(F)C(=O)C(=N)Br < CC1(F)N=C(Br)C1=O < CC1=NC(F)(Br)C1=O < C/C(F)=N\C(Br)=C=O
0.00, 0.09 ± 0.03, 0.10 ± 0.03, 0.22 ± 0.03

CN1C=NCC1(C)CCl < CN[C@](C)(CCl)[C@@H]1C=N1 < CN1C=[NH+][CH-]C1(C)CCl < CN1[C@@H]2N[C@@H]2[C@@]1(C)CCl
0.00, 1.88 ± 0.03, 1.97 ± 0.03, 2.03 ± 0.03

CC1(C)[C@@H](Br)C[C@@]1(C)F < C=C(F)C(C)C(C)(C)Br < C=C(F)C(C)(C)C(C)Br
0.00, 0.06 ± 0.03, 0.09 ± 0.03

CC1=C(CCl)C(=O)C1O < C/C(=C\O)C(=C=O)CCl < C[C@@]12C(=O)[C@@]1(CCl)[C@H]2O
0.00, 0.04 ± 0.03, 0.96 ± 0.03

CP(C)c1ccc(-c2ccco2)s1 < CP(C)c1ccc(C=C=CC=O)s1 < CP(C)C=C=CC(=S)c1ccco1
0.00, 1.33 ± 0.04, 1.95 ± 0.04

CC[C@@H]1[C@H]2CC[C@]1(Br)C2 < C=C(Br)/C(=C\CC)CC < CCC1=C(Br)CC1CC < CC=C=C(Br)CCCC
0.00, 0.29 ± 0.03, 0.43 ± 0.03, 0.84 ± 0.03

CC(=O)Nc1ccc([SiH3])s1 < C/C(O)=N\c1ccc([SiH3])s1 ≈ C/C(O)=N/c1ccc([SiH3])s1 < CC(=O)/N=C1/CC=C([SiH3])S1 < CC([O-])/N=C1\C=CC([SiH3])=[S+]1
0.00, 0.44 ± 0.03, 0.44 ± 0.03, 0.67 ± 0.03, 3.46 ± 0.09

COc1ccc(C(F)(F)F)s1 < COC1(F)C=CC(=C(F)F)S1 < COC(=S)C=C=CC(F)(F)F < COC=C=CC(=S)C(F)(F)F
0.00, 1.10 ± 0.03, 1.32 ± 0.03, 2.09 ± 0.03

C/C(=C\C=[OH+])C1CCC1 < C1=C(C2CCC2)C[OH+]C1 < [CH2+]/C(=C\CO)C1CCC1
0.00, 0.72 ± 0.02, 1.42 ± 0.02

CN(C)c1ccc(N)s1 < CN(C)C(=S)/C=C\C=N < CN(C)C=C=CC(N)=S
0.00, 0.54 ± 0.03, 1.06 ± 0.03